[1,2] shift of a group, calculated reaction energy (gas phase, no zero-point energy; closed-shell steps only; from a machine-learned potential)

reaction energy in kcal/mol
CC1(C)S[C@]2(F)OC[C@H]1O2 | CC1(C)C2CO[S+]1[C-](F)O2 | 67.4 ± 0.7
O=C(O)[CH+]c1ccccc1 | O[C]/[O+]=C/c1ccccc1 | 40.6 ± 0.4
C[N+]1=C=CO/C1=N\[O-] | Cc1coc(N=O)n1 | -53.5 ± 0.6
O=C[CH+]c1ccccc1 | [CH]O[CH+]c1ccccc1 | 58.2 ± 0.5
CON(SC=O)SSC | CO/S(=C/[O-])#[N+]SSC | -3.1 ± 0.6
C[C@H]1CC[C@@]1(F)SCl | CC1CC[S+](Cl)[C-]1F | 9.7 ± 0.6
CC/N=C1\OCC1(F)Br | CCN1[C]C(F)(Br)CO1 | 43.5 ± 0.6
FC(F)(F)[CH+]c1ccccc1 | F[C+](F)C(F)c1ccccc1 | 24.7 ± 0.8
O=C(O)[CH+]c1ccccc1 | [O+]#CC(O)c1ccccc1 | 12.2 ± 0.4
CC(C)(C)C1=CC(=O)OC1([O-])F | CC(C)(C)C1(F)C=C([O-])OC1=O | 2.9 ± 0.8
C[C@]12C=NC[C@H]1N2 | [CH]N1C[C@H]2N[C@]21C | 63.3 ± 0.5
c1ccc([CH+]C2CO2)cc1 | C1=[O+]CC1c1ccccc1 | -4.8 ± 0.4